Computed activation energies (gas phase, no zero-point energy; closed-shell steps only; from a machine-learned potential, ±0.9 kcal/mol)

N#CC[C@@H]1O[C@H]1c1ccc(F)cc1
- N#C/C=C\C(O)c1ccc(F)cc1: activation energy 59 kcal/mol
- N#CCC(=O)/C=C1/C=CC(F)=CC1: activation energy 64 kcal/mol